Calculated reactions, lowest barriers found (gas phase, no zero-point energy; reactants and products apart; closed-shell steps only)

From C[C@@H]1C[C@](O)(CO)C=N1
→ C=O.CC1CC(O)=CN1: energy change +1.29 ± 0.03 eV   Ea = 2.08 ± 0.03 eV  (loss of formaldehyde)
→ CC1C=C(CO)C=N1.O: energy change +0.46 ± 0.03 eV   Ea = 2.79 ± 0.03 eV  (loss of water)
→ CC1=NC=C(CO)C1.O: energy change +0.40 ± 0.03 eV   Ea = 2.86 ± 0.03 eV  (loss of water)
→ C[C@@H]1C[C@]2(O)CO[C@@H]2N1: energy change +0.49 ± 0.03 eV   Ea = 2.92 ± 0.03 eV
→ CC1C/C(=C\O)C=N1.O: energy change +0.29 ± 0.03 eV   Ea = 3.17 ± 0.03 eV  (loss of water)
→ CC(C)/N=C\C(=O)CO: energy change +0.51 ± 0.03 eV   Ea = 3.63 ± 0.03 eV
→ C=NC(C)CC(=O)CO: energy change +0.30 ± 0.03 eV   Ea = 3.86 ± 0.03 eV

* * *

From C=C(OC1=C(C)C1)C(=N)O
→ C=C(OC1=C(C)C1)C(N)=O: energy change -0.51 ± 0.03 eV   Ea = 1.69 ± 0.03 eV  ([1,3] hydrogen shift)
→ C=C1O[C@@]2(C[C@@H]2C)N=C1O: energy change -1.90 ± 0.03 eV   Ea = 2.88 ± 0.03 eV

* * *

From CC(=O)Nc1cccs1.FB(F)F
→ CC(=O)N(B(F)F)c1cccs1.F: energy change +0.73 ± 0.04 eV   Ea = 1.46 ± 0.04 eV

* * *

From CC1=CC(CN)NC1=C=S
→ CC1=C2NC(CNC2=S)C1: energy change +0.11 ± 0.03 eV   Ea = 2.89 ± 0.03 eV
→ Cc1cc(CN)[nH]c1C=S: energy change -1.61 ± 0.03 eV   Ea = 3.15 ± 0.03 eV  ([1,5] hydrogen shift)
→ CC1=C(C#[S+])[N-]C(CN)C1: energy change +1.66 ± 0.09 eV   Ea = 3.32 ± 0.03 eV  (hydrogen shift)

* * *

From C=CSC(O)O.COCO
→ CC=S.COCO.O=CO: energy change -0.20 ± 0.03 eV   Ea = 0.95 ± 0.03 eV  (loss of formic acid)
→ C=CSC=O.COCO.O: energy change +0.06 ± 0.03 eV   Ea = 1.71 ± 0.03 eV  (loss of water)
→ COCOCCSC(O)O: energy change -0.69 ± 0.03 eV   Ea = 2.31 ± 0.03 eV  (addition)

* * *

From C[C@@H]1NC(=O)[C@]1(C)Cl
→ C/C=C(/C)Cl.N=C=O: energy change +0.37 ± 0.03 eV   Ea = 2.23 ± 0.03 eV  (retro-[2+2] cycloaddition)
→ C[C@@H]1N=C(O)[C@]1(C)Cl: energy change +0.64 ± 0.02 eV   Ea = 2.77 ± 0.02 eV  ([1,3] hydrogen shift)
→ C=C1C(=O)NC1C.Cl: energy change +0.93 ± 0.02 eV   Ea = 2.78 ± 0.02 eV  (loss of hydrogen chloride)

* * *

From C=[O+][O-].NC(=O)CC1CCC1
→ NC1(CC2CCC2)OCOO1: energy change -1.78 ± 0.03 eV   Ea = -0.10 ± 0.03 eV  ([3+2] cycloaddition)
→ O=C(CC1CCC1)NCOO: energy change -2.18 ± 0.03 eV   Ea = 0.03 ± 0.03 eV  (addition)
→ C=O.NC(=O)C[C@@H]1CC[C@H]1O: energy change -4.04 ± 0.03 eV   Ea = 0.74 ± 0.03 eV
→ NC(=O)C(COO)C1CCC1: energy change -2.31 ± 0.03 eV   Ea = 0.99 ± 0.03 eV  (addition)

* * *

From CC(C)(C)P(O)O
→ CC(C)(C)P=O.O: energy change +1.53 ± 0.02 eV   Ea = 1.80 ± 0.02 eV  (loss of water)
→ CC(C)C.O=PO: energy change +0.19 ± 0.02 eV   Ea = 2.82 ± 0.02 eV
→ CC1(C)CP1O.O: energy change +1.67 ± 0.02 eV   Ea = 3.74 ± 0.02 eV  (loss of water)

* * *

From NC#C/C(=N\N)C(N)F
→ N=NC(=C=CN)C(N)F: energy change +0.52 ± 0.03 eV   Ea = 1.71 ± 0.03 eV  ([1,5] hydrogen shift)
→ F.N=C/C(C#CN)=N/N: energy change +0.53 ± 0.03 eV   Ea = 1.72 ± 0.03 eV  (loss of hydrogen fluoride)
→ N=N/C(=C/[C]N)C(N)F: energy change +1.14 ± 0.03 eV   Ea = 2.00 ± 0.03 eV  ([1,4] hydrogen shift)

* * *

From C=CO.CC(=O)NCC(=O)O
→ CC(=O)NCC(=O)O.CC=O: energy change -0.40 ± 0.03 eV   Ea = 0.45 ± 0.03 eV
→ CC(O)(CC=O)NCC(=O)O: energy change -0.24 ± 0.03 eV   Ea = 1.16 ± 0.03 eV  (addition)
→ CC(=O)NCC(O)(O)CC=O: energy change -0.49 ± 0.03 eV   Ea = 1.19 ± 0.03 eV  (addition)
→ C=COC(C)(O)NCC(=O)O: energy change +0.36 ± 0.03 eV   Ea = 1.44 ± 0.03 eV  (addition)
→ C=C(NCC(=O)O)OC(C)O: energy change +0.20 ± 0.03 eV   Ea = 2.00 ± 0.03 eV  (addition)
→ CC(=O)N(CC(=O)O)C(C)O: energy change -0.87 ± 0.03 eV   Ea = 2.57 ± 0.03 eV  (addition)
→ CC(=O)NCC(O)OCC=O: energy change +0.13 ± 0.03 eV   Ea = 2.89 ± 0.03 eV  (addition)
→ CC(=O)N(CCO)CC(=O)O: energy change -0.61 ± 0.03 eV   Ea = 3.31 ± 0.03 eV  (addition)

* * *

From CC(=O)Nc1ccncc1.O=CO
→ C/C(=N/c1ccncc1)OC(O)O: energy change +0.73 ± 0.04 eV   Ea = 1.83 ± 0.04 eV  (addition)
→ CC(=O)NC1=C[C@@H]2N=C[C@H]1[C@H](O)O2: energy change +1.24 ± 0.04 eV   Ea = 2.06 ± 0.04 eV  ([4+2] cycloaddition)
→ CC(=O)NC1=CC=NCC1OC=O: energy change +0.71 ± 0.04 eV   Ea = 2.33 ± 0.04 eV  (addition)
→ CC(=O)NC1=CC(C(=O)O)N=CC1: energy change +0.30 ± 0.04 eV   Ea = 2.49 ± 0.04 eV  (addition)

* * *

From CSC(=O)C(=O)Cl
→ C=[S+]/C(O)=C(\[O-])Cl: energy change +1.90 ± 0.02 eV   Ea = 2.24 ± 0.02 eV  ([1,4] hydrogen shift)
→ Cl.O=C1CSC1=O: energy change +0.61 ± 0.02 eV   Ea = 2.74 ± 0.02 eV  (loss of hydrogen chloride)
→ C=S.O=C=C(O)Cl: energy change +2.91 ± 0.02 eV   Ea = 3.05 ± 0.02 eV